Calculated relative energies of isomers, kJ/mol (electronic energies, gas phase; best shapes found; ±3 kJ/mol)

isomer,energy
CC[C@@H]1CN2CP[C@H](C2)S1,0
CCC(S)CN1C=CPC1,48
CCC(S)CN1CC=PC1,72
CCC1C[NH+]2[CH-]C(PC2)S1,228

isomer,energy
O=C1CC(=O)/C(=C/B(O)O)C1,0
C#CCC(=O)CC(=O)B(O)O,162
C#CCC1(O)CC(=O)B(O)O1,174
C#C/C=C(/O)CC(=O)B(O)O,185
O=C1C=C=CC(O)(B(O)O)C1,220